Calculated reactions, lowest barriers found (electronic energies, gas phase; reactants and products apart; closed-shell steps only)

Start: CSC#CC1=CC1C
- C=CC=C=C=CSC: reaction energy -112 ± 2 kJ/mol, barrier 166 ± 2 kJ/mol
- CC(=C=S)C1=CC1C: reaction energy -64 ± 2 kJ/mol, barrier 260 ± 9 kJ/mol  ([1,3] shift of a group)
- CSC=C=C1C=C1C: reaction energy 11 ± 2 kJ/mol, barrier 331 ± 2 kJ/mol  ([1,5] hydrogen shift)
- CS[C]C1=C2CC12C: reaction energy 186 ± 3 kJ/mol, barrier 368 ± 2 kJ/mol
Start: CC[C@]1(Br)CC[C@]1(C)F
- Br.C/C=C1\CCC1(C)F: reaction energy 99 ± 3 kJ/mol, barrier 220 ± 3 kJ/mol  (loss of hydrogen bromide)
- Br.CCC1=CCC1(C)F: reaction energy 109 ± 3 kJ/mol, barrier 232 ± 3 kJ/mol  (loss of hydrogen bromide)
- C=C1CCC1(Br)CC.F: reaction energy 83 ± 3 kJ/mol, barrier 251 ± 3 kJ/mol  (loss of hydrogen fluoride)
- CCC1(Br)CC=C1C.F: reaction energy 76 ± 3 kJ/mol, barrier 263 ± 3 kJ/mol  (loss of hydrogen fluoride)
- CC[C@H]1[C@@H](Br)C[C@]1(C)F: reaction energy 7 ± 3 kJ/mol, barrier 276 ± 3 kJ/mol
- C=C(F)CCC(Br)CC: reaction energy 5 ± 3 kJ/mol, barrier 277 ± 9 kJ/mol
- C=C(F)C(Br)(CC)CC: reaction energy 12 ± 3 kJ/mol, barrier 304 ± 9 kJ/mol
Start: N#CC(O)ON.O=C(Br)NP
- N=C(PNC(=O)Br)C(O)ON: reaction energy -65 ± 3 kJ/mol, barrier 168 ± 3 kJ/mol  (addition)
- N#C[C@H](O)ON[C@@](O)(Br)NP: reaction energy 24 ± 3 kJ/mol, barrier 198 ± 3 kJ/mol  (addition)
- N=C(O/C(Br)=N\P)C(O)ON: reaction energy 64 ± 3 kJ/mol, barrier 202 ± 3 kJ/mol  (addition)
- N=C(Br)O/C(=N\P)C(O)ON: reaction energy 56 ± 3 kJ/mol, barrier 219 ± 3 kJ/mol
- NOC(O)=C=NC(O)(Br)NP: reaction energy 167 ± 3 kJ/mol, barrier 249 ± 3 kJ/mol  (addition)
- N=C(C(O)ON)N(P)C(=O)Br: reaction energy -14 ± 3 kJ/mol, barrier 269 ± 3 kJ/mol  (addition)
Start: C=C(F)SN(C)OC
- C=NOC.CC(F)=S: reaction energy -29 ± 2 kJ/mol, barrier 127 ± 2 kJ/mol
- C=C(F)OC.CN=S: reaction energy -14 ± 9 kJ/mol, barrier 262 ± 2 kJ/mol
- C=C(F)SCNOC: reaction energy -29 ± 2 kJ/mol, barrier 326 ± 2 kJ/mol
- CCC(F)=S.CN=O: reaction energy -16 ± 2 kJ/mol, barrier 327 ± 3 kJ/mol